Computed reactions and their energies (gas phase, no zero-point energy; relative to separate molecules; products apart, ions in contact; closed-shell steps only; machine-learned potential)

**C#CCC(=S)OCC**

| product | reaction energy (eV) | kind |
|---|---|---|
| C#CCC(=O)S.C=C | +0.69 ± 0.02 | loss of ethylene |
| C#C/C=C(/S)OCC | +0.55 ± 0.02 | [1,3] hydrogen shift |
| CCOC1C=C=CS1 | +1.74 ± 0.03 |  |
| C#CCC(O)=S.C=C | +0.83 ± 0.02 | loss of ethylene |
| C#CC=C=S.CCO | +1.42 ± 0.02 | loss of ethanol |
| C=C=CC(=S)OCC | -0.21 ± 0.02 | [1,3] shift of a group |

**C=C1SN1C(=O)NC**

| product | reaction energy (eV) | kind |
|---|---|---|
| CNC(=O)/N=C1\CS1 | -1.02 ± 0.02 | [1,3] shift of a group |
| C=C=[S+]/N=C(\[O-])NC | +0.58 ± 0.02 | ring opening |
| CC1=NS1.CN=C=O | +0.35 ± 0.02 |  |
| C=C1NS1.CN=C=O | +0.81 ± 0.02 |  |

**Br.O=[N+]([O-])OCC1CO1**

| product | reaction energy (eV) | kind |
|---|---|---|
| [O-][N+](O)(Br)OCC1CO1 | +1.18 ± 0.03 | addition |
| ON(OBr)OCC1CO1 | +1.36 ± 0.03 | addition |

**C[C@@H]1CC[C@H]2[SiH2]OC[C@@H]12**

| product | reaction energy (eV) | kind |
|---|---|---|
| C[C@@H]1CC[C@H]2[SiH-][OH+]C[C@@H]12 | +2.33 ± 0.03 | [1,2] hydrogen shift |
| C[C@@H]1CC[C@@H]([SiH3])[C@H]1C=O | +1.53 ± 0.03 |  |
| C=C1[C@H](C)CC[C@H]1[SiH2]O | +0.04 ± 0.03 |  |

**C[C@@H]1CCO[C@]1(C=N)S[SiH3]**

| product | reaction energy (eV) | kind |
|---|---|---|
| C[C@@H]1CCO[C@@]12C=N[SiH2]S2.[H][H] | -0.03 ± 0.03 | loss of hydrogen |
| C[C@@H]1CCO[C@@]12CN[SiH2]S2 | -1.36 ± 0.03 |  |
| CC1CCOC1=C=N.[SiH3]S | +1.60 ± 0.03 |  |
| C=CCCO/C(=C/N)S[SiH3] | +0.99 ± 0.03 |  |
| CC[C@@H](C)[C@]1(C=N)O[SiH2]S1 | -1.14 ± 0.03 |  |
| C#N.CC1[C]OCC1.[SiH3]S | +3.12 ± 0.03 |  |
| CC(CC[O-])/C(C=N)=[S+]/[SiH3] | +3.32 ± 0.09 | ring opening |
| C=C[C@@H](C)[C@@](O)(C=N)S[SiH3] | +0.39 ± 0.03 |  |

**C=NC1(C)CCCC1**

| product | reaction energy (eV) | kind |
|---|---|---|
| C=N.CC1=CCCC1 | +0.79 ± 0.03 |  |
| C=C1CCCC1.C=N | +0.94 ± 0.02 |  |
| CC1=NCCCCC1 | -0.33 ± 0.02 | [1,3] shift of a group |
| C#N.CC1CCCC1 | +0.14 ± 0.02 | loss of hydrogen cyanide |
| C[C@@]12CC[C@@H](CN1)C2 | -0.48 ± 0.02 |  |

**C=CC(NC)C1(C)CCC1**

| product | reaction energy (eV) | kind |
|---|---|---|
| C=C.C=CC(NC)C(=C)C | +0.93 ± 0.03 | retro-[2+2] cycloaddition |
| C[C@@H]1[C@@H](C2(C)CCC2)N1C | +0.27 ± 0.03 |  |
| C/N=C/C1(C)CCC1.C=C | +0.71 ± 0.03 | loss of ethylene |

**C=CCCC(C#N)CC#N**

| product | reaction energy (eV) | kind |
|---|---|---|
| N#CC1CC=CCC(=N)C1 | -0.09 ± 0.03 |  |

**N#CCCOS(=O)(=O)[O-]**

| product | reaction energy (eV) | kind |
|---|---|---|
| C=CC#N.O=S(=O)([O-])O | +0.41 ± 0.03 |  |
| O=S1(=O)OCCO1.[C-]#N | +2.14 ± 0.03 | loss of cyanide |
| N#CCC=O.O=S([O-])O | +0.89 ± 0.03 |  |
| N=C=CCOS(=O)(=O)[O-] | +1.43 ± 0.03 |  |
| C=O.O=S(=O)=O.[CH2-]C#N | +3.45 ± 0.09 |  |

**CC1=CNCOC1(C)N**

| product | reaction energy (eV) | kind |
|---|---|---|
| CC(=N)/C(C)=C\NCO | +0.43 ± 0.03 |  |
| C=N/C=C(/C)C(C)(N)O | +0.42 ± 0.03 |  |
| C=O.CC(=N)C(C)C=N | +1.21 ± 0.03 | loss of formaldehyde |
| C.CC1=C(N)OCN=C1 | +0.40 ± 0.03 | loss of methane |
| C[C@@]12CNCO[C@]1(C)N2 | +0.66 ± 0.03 |  |

**CCC(N)(O)N(C)N**

| product | reaction energy (eV) | kind |
|---|---|---|
| CC/C(N)=[N+](\C)[NH-].O | +1.16 ± 0.02 | loss of water |
| CCC(=O)N(C)N.N | -0.16 ± 0.02 | loss of ammonia |
| CC.CN(N)C(N)=O | -0.41 ± 0.02 | loss of ethane |

**C=NC1(S)CNC=C1N**

| product | reaction energy (eV) | kind |
|---|---|---|
| C=[NH+]C1([S-])CNC=C1N | +0.66 ± 0.03 | [1,3] hydrogen shift |
| C#N.NC1=C(S)CNC1 | +0.06 ± 0.03 | loss of hydrogen cyanide |
| CN1[C@]2(N)C=NC[C@]12S | +0.35 ± 0.03 |  |